Isomers, calculated energies in kcal/mol (gas phase, no zero-point energy; best shapes found; ±0.7 kcal/mol)

isomer,energy
COCC([SiH3])C(=O)O,0.0
COC/C=C(\O)O[SiH3],1.5
COCC([SiH3])=C(O)O,18.6

---

isomer,energy
C=C(C)CC(CCO)C(=O)O,0.0
O=C(O)C(CCO)CC1CC1,9.8
OC1(O)OCCC1CC1CC1,15.3

---

isomer,energy
CO/N=C(C)\C=C/Cl,0.0
C=C(/C=C\Cl)NOC,14.1
CONC1=CC(Cl)C1,18.7

---

isomer,energy
C[C@@H]1C[C@@H](CCCl)C(=O)O1,0.0
O=C1OCCCC1CCCl,8.4
C=CCC(CCCl)C(=O)O,11.4
OC1(O)CC=CC1CCCl,20.0
OC1(O)C=CCC1CCCl,20.2
CC1CC(CCCl)=C(O)O1,24.1
C=CCC(CCCl)=C(O)O,35.5
C=CCO/C(O)=C/CCCl,50.6